Calculated barriers for different R in [R]C1CC[C+](C)C1 (gas phase, no zero-point energy; lowest routes found; from a machine-learned potential, ±1.7 kJ/mol)

R = hydroxymethyl: C[C+]1CCC(CO)C1 → C[C+]1CCCC1CO

| R | barrier (kJ/mol) | reaction energy (kJ/mol) |
|---|---|---|
| tert-butyl | 161 | 2 |
| isopropyl | 166 | -5 |
| cyclobutyl | 167 | -19 |
| ethyl | 170 | -5 |
| difluoromethyl | 173 | 11 |
| fluoro | 186 | 28 |
| hydroxymethyl | 199 | 3 |